Calculated reaction energies (gas phase, no zero-point energy; products apart; closed-shell steps only; from a machine-learned potential, ±0.6 kcal/mol)

From C=C(CC)O/C(C)=C\Cl
- C#CCC.CC(=O)CCl: energy change +20 kcal/mol
- C=C=CC.CC(=O)CCl: energy change +19 kcal/mol
- C=C=CCl.CCC(C)=O: energy change +20 kcal/mol
- CCC(=O)C/C(C)=C\Cl: energy change -21 kcal/mol  ([1,3] shift of a group)
- C=C(O)CC.C=C=CCl: energy change +32 kcal/mol